Computed reactant, transition state and product (gas phase, electronic energies; ±3 kJ/mol)

CC/C(CN=N)=N/CN → C=C(CC)NCN.N#N (loss of nitrogen)

21
reactant, positions in Å
C -2.01 -1.86 -0.84
C -1.68 -0.38 -0.69
C -0.28 -0.18 -0.16
C 0.84 -0.37 -1.15
N 1.42 0.89 -1.73
N 1.20 1.98 -1.19
N -0.14 0.17 1.06
C 1.17 0.39 1.63
N 1.20 1.76 2.12
H -1.30 -2.36 -1.51
H -1.97 -2.36 0.13
H -3.01 -1.99 -1.26
H -1.76 0.12 -1.66
H -2.37 0.10 0.00
H 0.49 -0.93 -2.02
H 1.68 -0.91 -0.74
H 0.60 1.91 -0.34
H 1.30 -0.37 2.41
H 2.00 0.28 0.92
H 0.47 1.88 2.81
H 2.09 1.96 2.55

21
transition state, 44 kJ/mol above the reactant
C -2.08 -1.86 -0.87
C -1.62 -0.42 -0.73
C -0.22 -0.30 -0.19
C 0.85 -0.68 -1.03
N 1.24 1.03 -1.74
N 0.92 1.95 -1.08
N -0.05 0.51 0.84
C 1.24 0.56 1.51
N 1.31 1.83 2.19
H -1.44 -2.42 -1.55
H -2.07 -2.37 0.10
H -3.10 -1.91 -1.26
H -1.67 0.07 -1.70
H -2.28 0.13 -0.06
H 0.62 -1.25 -1.92
H 1.83 -0.87 -0.62
H 0.35 1.70 -0.13
H 1.29 -0.32 2.17
H 2.10 0.51 0.83
H 0.54 1.91 2.85
H 2.17 1.92 2.71

21
product, -253 kJ/mol relative to the reactant
C -2.03 -1.50 -1.49
C -1.63 -0.37 -0.54
C -0.27 -0.51 0.09
C 0.54 -1.56 -0.10
N 1.61 1.40 -2.36
N 0.77 1.95 -1.94
N 0.04 0.56 0.91
C 1.39 0.71 1.42
N 1.45 1.98 2.12
H -1.33 -1.59 -2.31
H -2.07 -2.45 -0.97
H -3.02 -1.30 -1.91
H -1.66 0.58 -1.08
H -2.36 -0.28 0.26
H 0.22 -2.40 -0.70
H 1.52 -1.63 0.36
H -0.33 1.45 0.60
H 1.60 -0.16 2.05
H 2.13 0.72 0.61
H 0.94 1.92 2.99
H 2.41 2.21 2.34

Bond lengths, start to saddle to product (Å; atoms in order): C4–N5 1.50, 1.89, 3.88; N6–H17 1.04, 1.13, 2.81; N7–H17 2.36, 1.59, 1.01